Lowest calculated barriers found (electronic energies, gas phase; reactants and products apart; closed-shell steps only; machine-learned potential)

C[C@@H](C[C@](C)(O)C=N)N(C)O
* C/N=C(\C)CC(C)(O)C=N.O, reaction energy -112 ± 3 kJ/mol, barrier 260 ± 3 kJ/mol


C=C(N)[C@@](C)(O)[C@@H](C)OBr
* C/C(O)=C(\N)CBr.CC=O, reaction energy -78 ± 3 kJ/mol, barrier 151 ± 9 kJ/mol


NCC(=S)N=O.NCCCBS
* NCCCB(S)SC(CN)N=O, reaction energy -200 ± 9 kJ/mol, barrier 48 ± 9 kJ/mol


CC1=C(C)C(O)C(=S)C1
* CC1=C(C)C(=O)C(S)C1, reaction energy -67 ± 3 kJ/mol, barrier 124 ± 3 kJ/mol
* C=C1C[C@@]2(S)[C@H](O)[C@@]12C, reaction energy 155 ± 3 kJ/mol, barrier 255 ± 3 kJ/mol
* C[C@@H]1CC(=S)[C@H]2O[C@@]12C, reaction energy 46 ± 3 kJ/mol, barrier 309 ± 3 kJ/mol
* C/C=C(/C)CC(=S)C=O, reaction energy 56 ± 3 kJ/mol, barrier 329 ± 9 kJ/mol
* C/C(C=O)=C(\C)CC=S, reaction energy 58 ± 3 kJ/mol, barrier 381 ± 3 kJ/mol


CC/C=C1\CN(C=O)C(C)N1
* C=CN(C=O)CC(=N)CCC, reaction energy 28 ± 3 kJ/mol, barrier 268 ± 3 kJ/mol
* CC[C@@H]1C2=N[C@H](C)N(C2)[C@H]1O, reaction energy 287 ± 3 kJ/mol, barrier 331 ± 3 kJ/mol
* CC/[C-]=C1\CN(C=O)C(C)[NH2+]1, reaction energy 304 ± 3 kJ/mol, barrier 333 ± 3 kJ/mol
* C=C(CCC)NC(C)N=C=O, reaction energy -7 ± 3 kJ/mol, barrier 345 ± 4 kJ/mol
* C=C(/C=C/C)NC(C)NC=O, reaction energy 25 ± 3 kJ/mol, barrier 397 ± 9 kJ/mol


CCON(C)C(N)(F)Cl
* CCON(C)C(=N)F.Cl, reaction energy 42 ± 3 kJ/mol, barrier 73 ± 3 kJ/mol
* CCON(C)C(=N)Cl.F, reaction energy 41 ± 3 kJ/mol, barrier 158 ± 3 kJ/mol
* C=NC(N)(F)Cl.CCO, reaction energy -62 ± 3 kJ/mol, barrier 264 ± 3 kJ/mol
* C=C.CN(O)C(N)(F)Cl, reaction energy 85 ± 3 kJ/mol, barrier 271 ± 3 kJ/mol


N=CN1CCCC1(O)O
* N/C=N/CCCC(=O)O, reaction energy -20 ± 3 kJ/mol, barrier 54 ± 3 kJ/mol
* N=CN1CCCC1=O.O, reaction energy -7 ± 3 kJ/mol, barrier 186 ± 3 kJ/mol
* CCCN(C=N)C(=O)O, reaction energy -45 ± 3 kJ/mol, barrier 317 ± 3 kJ/mol


N=C1C[C@@H]2N[C@H]12
* N=C1[CH-][NH+]=CC1, reaction energy -38 ± 2 kJ/mol, barrier 135 ± 9 kJ/mol
* C=CNC=C=N, reaction energy -5 ± 2 kJ/mol, barrier 148 ± 2 kJ/mol
* C[C@@H]1N[C@@H]1C#N, reaction energy -100 ± 2 kJ/mol, barrier 334 ± 2 kJ/mol
* N#CCC1CN1, reaction energy -97 ± 2 kJ/mol, barrier 350 ± 2 kJ/mol